Loss of hydrogen fluoride, calculated (gas phase, electronic energies; products apart; closed-shell steps only; from a machine-learned potential, ±0.03 eV)

(barrier, reaction energy; eV)
- CNC1(F)CCN1 → C/N=C1/CCN1.F: 1.10, +0.39
- C=C(CN)P(N)SF → C=C(CN)SP=N.F: 1.39, -0.06
- C=CC(F)(CC)NCC → C=C/C(CC)=N/CC.F: 1.69, +0.53
- CNC(C)(F)OOCN → C/N=C(/C)OOCN.F: 1.73, +0.75
- C[C@@H]1C(=O)[C@@H](F)N[C@@H]1C → C[C@@H]1C(=O)C=N[C@@H]1C.F: 1.90, +0.38
- F[C@@H](S)[C@@H]1CC[C@H]1Cl → F.S=C[C@@H]1CC[C@H]1Cl: 2.07, +0.56
- NC[C@@H](O)[C@@H](N)F → F.N/C=C(/O)CN: 2.36, +0.92
- CC1(F)CC=C(F)O1 → C=C1CC=C(F)O1.F: 2.50, +0.95
- C=C=C([C@@H](C)F)[C@@H](C)S → C=C=C(C=C)C(C)S.F: 2.67, +0.58
- CC(F)(Br)C1(CN)CC1 → C=C(Br)C1(CN)CC1.F: 2.79, +0.74
- C=C=C([C@@H](C)F)[C@@H](C)S → C#C/C(=C\C)C(C)S.F: 2.91, +0.52
- FC1=COC(F)CC1 → F.FC1CC=C=CO1: 4.14, +2.33